Isomers by computed energy, kJ/mol (gas phase, electronic energies; best shapes found; ±3 kJ/mol)

isomer,energy
CO/C=C(\C)N(C=O)C(=O)O,0
CO/C=C1\COCN1C(=O)O,58
CO[C@H]1[C@H]2OCN(C(=O)O)[C@@H]12,121